Reactions found by calculation (gas phase, no zero-point energy; relative to the pair in contact; products in contact; from a machine-learned potential, ±3 kJ/mol)

COCOC(=O)[CH3:1].C[S-:2] → COCOC([O-])=[CH2:1].C[SH:2] (hydrogen transfer between molecules): broken C1–H3; formed H3–S2; energy change 44 kJ/mol   barrier 52 kJ/mol

CC(=O)O[CH2:1][O:2]C.C[S-:3] → CC(=O)O[CH2:1][S:3]C.C[O-:2] (substitution at carbon): broken C1–O2; formed C1–S3; energy change 78 kJ/mol   barrier 171 kJ/mol